Substituent effects on [R]CCOC=O (loss of formaldehyde), calculated (gas phase, electronic energies; closed-shell steps only; lowest routes found)

R = methoxycarbonyl: COC(=O)CCOC=O → C=O.COC(=O)CC=O

barrier, kcal/mol
CN(C)CCOC=O → C=O.CN(C)CC=O: 96.7 ± 0.6
CCCCOC=O → C=O.CCCC=O: 96.4 ± 0.3
O=COCCC(F)F → C=O.O=CCC(F)F: 100.7 ± 0.6
CC(C)(C)CCOC=O → C=O.CC(C)(C)CC=O: 99.3 ± 0.4
O=COCCC(F)(F)F → C=O.O=CCC(F)(F)F: 96.3 ± 0.7
COC(=O)CCOC=O → C=O.COC(=O)CC=O: 92.7 ± 0.4
C=C(C)CCOC=O → C=C(C)CC=O.C=O: 94.1 ± 0.3